Calculated reactions (gas phase, no zero-point energy; relative to separate molecules; closed-shell steps only; ±0.7 kcal/mol)

# CC(=O)[SH+]CCl
→ C=[S+]C(C)=O.Cl: barrier 28 kcal/mol
→ CC(=[SH+])OCCl: barrier 38 kcal/mol
→ C/C(O)=[S+]/CCl: barrier 62 kcal/mol
→ C=C(O)[SH+]CCl: barrier 82 kcal/mol


# CCC1C(=O)CC=C1N
→ CC/C=C(N)\C=C/C=O: barrier 60 kcal/mol
→ CC/C=C(N)/C=C\C=O: barrier 61 kcal/mol
→ CCC1C(=N)CCC1=O: barrier 71 kcal/mol
→ CC[C@H]1C(=N)[C@H]2C[C@@]12O: barrier 76 kcal/mol
→ CCC1=C(O)CC=C1N: barrier 77 kcal/mol
→ CCC1C(N)=CC=C1O: barrier 79 kcal/mol


# CCC(SN)C(=N)ON
→ CC[C@H](SN)[C@@]1(N)NO1: barrier 56 kcal/mol
→ CCC(=S)C(=N)ON.N: barrier 58 kcal/mol
→ CC/C(SN)=C(/N)ON: barrier 68 kcal/mol
→ CCCC(=N)ON.N=S: barrier 104 kcal/mol


# CC(=O)N[C@H]1C(=O)NC(=O)[C@@H]1N(C)C
→ CC(=O)N[C@H]1C(=O)N=C(O)[C@@H]1N(C)C: barrier 55 kcal/mol
→ CC(=O)N[C@H]1C(O)=NC(=O)[C@@H]1N(C)C: barrier 57 kcal/mol
→ C=C(O)N[C@H]1C(=O)NC(=O)[C@@H]1N(C)C: barrier 69 kcal/mol
→ CC(=O)NC(=C=O)C(C(N)=O)N(C)C: barrier 87 kcal/mol


# CCOC(O)Br.FC#CC(=S)N1OS1
→ CCOC(Br)OC(F)=C=C(S)N1OS1: barrier 23 kcal/mol
→ C[C@H](O[C@H](O)Br)C(F)=C=C(S)N1OS1: barrier 57 kcal/mol


# O=C1NC(=O)[C@@H](CCO)[C@H]1CO
→ O=C1N[C@@]2(O)OCC[C@H]2[C@H]1CO: barrier 44 kcal/mol
→ C=O.O=C1NC(O)=CC1CCO: barrier 47 kcal/mol
→ O=C1N=C(O)[C@H](CO)[C@@H]1CCO: barrier 60 kcal/mol
→ O=C1N[C@@]2(O)OC[C@@H]1[C@@H]2CCO: barrier 62 kcal/mol
→ C=C[C@@H]1C(=O)NC(=O)[C@@H]1CO.O: barrier 73 kcal/mol
→ O=C1NC(=O)C(CCCO)CO1: barrier 96 kcal/mol


# C1CC(C2=NC2)=NO1
→ N#CCN1[C]CCO1: barrier 66 kcal/mol
→ C/C=C(\N=O)C1=NC1: barrier 76 kcal/mol
→ C=CC(N=O)C1=NC1: barrier 82 kcal/mol
→ C1=NC/1=C1\CCON1: barrier 91 kcal/mol


# C/C=N/C(OC#N)SC
→ CS/C=N\C(C)N=C=O: barrier 19 kcal/mol
→ C/C=N/C=S.CN=C=O: barrier 64 kcal/mol
→ C=CNC(OC#N)SC: barrier 72 kcal/mol
→ C[C@H]1CS[C@@H](OC#N)N1: barrier 83 kcal/mol


# CSCC(C)C.NC(=S)OC=S
→ CS[C@H](C(C)C)[C@@](N)(S)OC=S: barrier 69 kcal/mol
→ CC(C)CSCC(N)(S)OC=S: barrier 71 kcal/mol


# N#Cc1ccc([C@H]2C(=O)NC(=O)[C@H]2F)cc1
→ N#Cc1ccc([C@H]2C(O)=NC(=O)[C@H]2F)cc1: barrier 55 kcal/mol
→ N#CC1=CC/C(=C2\C(=O)NC(=O)C2F)C=C1: barrier 87 kcal/mol


# CC[C@]1(SN)CC[C@@H](O)S1
→ CCC1=CCC(O)S1.NS: barrier 53 kcal/mol
→ CC[C@]1(N)CC[C@@H](O)SS1: barrier 60 kcal/mol
→ CCC1(SN)CC=CS1.O: barrier 71 kcal/mol
→ CCC(S)(C/C=C/O)SN: barrier 72 kcal/mol
→ CCC(CC)(SN)SC=O: barrier 94 kcal/mol


# CC[C@H]1C(=O)NC(=O)[C@@H]1C(F)(F)F
→ CC[C@H]1C(O)=NC(=O)[C@@H]1C(F)(F)F: barrier 54 kcal/mol
→ CC[C@H]1C(=O)N=C(O)[C@@H]1C(F)(F)F: barrier 55 kcal/mol
→ CCC1C(=O)NC(=O)C1=C(F)F.F: barrier 72 kcal/mol
→ CCC1=C(O)NC(=O)C1C(F)(F)F: barrier 82 kcal/mol
→ CCC(C(N)=O)C(=C=O)C(F)(F)F: barrier 89 kcal/mol
→ CCC(=C=O)C(C(N)=O)C(F)(F)F: barrier 89 kcal/mol
→ CCC(C(=N)O)C(=C=O)C(F)(F)F: barrier 99 kcal/mol